Calculated reactions and barriers (gas phase, electronic energies; machine-learned potential, ±0.8 kcal/mol)

C[NH:1]C(C(F)C/[CH:3]=[CH:4]/N)=[C:2]=N → C/[N:1]=C1/[C@@H](F)C[CH2:3][C@@H:4](N)[C:2]1=N (rearrangement): broken N1–H5; formed C2–C4, C3–H5; activation energy 43 kcal/mol   ΔE -29 kcal/mol